Loss of water, calculated barrier and reaction energy (gas phase, no zero-point energy; products apart; closed-shell steps only)

barrier, reaction energy in kcal/mol
O[C@H]1C[C@@H](OC[SiH3])CN1>>O.[SiH3]COC1CC=NC1  53 ± 1  10 ± 1
C=C1CCN(C)C1(O)S>>C=C1CCN(C)C1=S.O  32 ± 1  -9 ± 1
ON1C=CCC1(F)Br>>FC1(Br)CC=C=N1.O  84 ± 1  41 ± 2
NC(N)C(O)CCF>>NC(N)/C=C\CF.O  69 ± 1  20 ± 1
O[C@]1(Cl)[C@@H](F)[C@H]1S>>FC1C(S)=C1Cl.O  77 ± 1  24 ± 1
C=C(CO)C(C)(O)CN>>C=C(CN)C(=C)CO.O  73 ± 1  17 ± 1
C=C([SiH3])C(C)(C)NCO>>C=NC(C)(C)C(=C)[SiH3].O  57 ± 1  13 ± 1
C/C(C#N)=C/NO>>CC(=C=N)C#N.O  73 ± 1  -15 ± 1
CC(C=N)C(=S)C(=N)O>>CC(C=N)C(=S)C#N.O  66 ± 1  12 ± 1
O=C(N=C(Cl)Cl)C(O)O>>O.O=CC(=O)N=C(Cl)Cl  46 ± 1  14 ± 1
CC1=C(C2CN2O)CC1>>CC1=C(C2=NC2)CC1.O  66 ± 1  -17 ± 1
C[C@H](O)[C@@H]1CN1C(O)O>>C[C@H](O)[C@@H]1CN1C=O.O  45 ± 1  6 ± 1
C[C@H]1O[C@@H](N)C[C@@H]1O>>CC1=CCC(N)O1.O  74 ± 1  7 ± 1
C[C@H]1COC[C@]1(Br)[C@@H](N)O>>C[C@H]1COC[C@]1(Br)C=N.O  57 ± 1  15 ± 1
C=C1C(=O)[C@H]2C[C@@H]1[C@@]2(N)O>>C=C1C(=O)[C@H]2C[C@@H]1C2=N.O  60 ± 1  17 ± 1
CC(O)C#C[SiH2]S>>C=CC#C[SiH2]S.O  70 ± 1  11 ± 1
C=C=C1CC(=O)OC1O>>C#CC1=COC(=O)C1.O  72 ± 1  16 ± 1
COC#C[C@@H]1C[C@@H](O)C1>>COC#CC1C=CC1.O  75 ± 1  18 ± 1
CN[C@H]1N[C@@]1(C)O>>C[C]N/C=N/C.O  67 ± 1  41 ± 1
CN1C[C@]12CC[C@H](O)OS2>>CN1CC12CC=COS2.O  79 ± 1  15 ± 1
C[C@H]1[C@H](CCN)N1CCO>>C=CN1[C@@H](C)[C@@H]1CCN.O  79 ± 1  14 ± 1